Loss of ethylene: 12 computed examples (gas phase, no zero-point energy; closed-shell steps only; machine-learned potential)

barrier in kcal/mol
C=CN(CC)/C(Cl)=N\C | C/C=N/C(Cl)=N\C.C=C | 53.1 ± 0.6
CC[C@@H]1C[C@@H](C)C1=S | C=C.CC1CC=C1S | 55.7 ± 0.6
C=CC(CC)/N=C/CC | C/C=C/N=C/CC.C=C | 58.2 ± 0.6
CCC(C)(C)/C=N/S | C=C.CC(C)=CNS | 59.4 ± 0.6
C=C(CCC)C(C)(F)Br | C=C.C=C(C)C(C)(F)Br | 60.2 ± 0.6
CCCC#[N+]CO | C=C.C=C=[NH+]CO | 61.3 ± 0.5
CCC1(CS)N=C1C | C=C.CC1N=C1CS | 63.5 ± 0.6
C=C(C)/C(C)=N/OCC | C=C.C=C(C)C(C)N=O | 68.3 ± 0.6
CCO[C@@](C)(O)[C@@](C)(S)Cl | C=C.CC(O)(O)C(C)(S)Cl | 69.2 ± 0.7
CCC(CC)(CC)/N=C(/C)N | C=C.CCC(CC)=NC(C)N | 70.0 ± 0.8
CCOCOC=C=C=O | C=C.O=C=C=COCO | 70.6 ± 0.4
CCNC(C)(C)S | C=C.CC(C)(N)S | 75.9 ± 0.5